Easiest reactions found, calculated (gas phase, electronic energies; products apart; closed-shell steps only; machine-learned potential)

**CCOC(=N)C(=O)O**

| product | reaction energy (kcal/mol) | barrier (kcal/mol) |
|---|---|---|
| CCOC(=[NH2+])C(=O)[O-] | +16.0 ± 0.6 | 18.7 ± 0.6 |
| CCNC(=O)C(=O)O | -16.4 ± 0.6 | 56.8 ± 0.6 |
| CCOC=N.O=C=O | -7.1 ± 0.6 | 76.8 ± 0.6 |
| CC1OC(=N)C1(O)O | +23.3 ± 0.6 | 83.8 ± 2.1 |

**C/C(Cl)=C1\CC1=O**

| product | reaction energy (kcal/mol) | barrier (kcal/mol) |
|---|---|---|
| C=C(Cl)C1=C(O)C1 | +11.3 ± 0.5 | 59.0 ± 0.5 |
| C/C(Cl)=C1C=C\1O | +14.6 ± 0.5 | 87.6 ± 0.5 |

**CC[C@@](O)(F)[C@H](C)ON**

| product | reaction energy (kcal/mol) | barrier (kcal/mol) |
|---|---|---|
| CCC(=O)C(C)ON.F | +11.1 ± 0.6 | 46.4 ± 0.6 |

**CC[C@@](C)(S)[Si@H](C)O[SiH3]**

| product | reaction energy (kcal/mol) | barrier (kcal/mol) |
|---|---|---|
| CC[C@@H](C)[Si@](C)(S)O[SiH3] | -26.4 ± 0.6 | 58.3 ± 0.6 |
| C=C(CC)[SiH](C)O[SiH3].S | +21.3 ± 0.6 | 64.3 ± 0.7 |
| C/C=C(\C)[SiH](C)O[SiH3].S | +19.8 ± 0.6 | 66.3 ± 0.6 |
| CC[C@]1(S)C[SiH2]O[Si@H]1C.[H][H] | +14.4 ± 0.6 | 76.3 ± 0.7 |